[1,3] shift of a group, calculated barrier and reaction energy (gas phase, electronic energies; closed-shell steps only; from a machine-learned potential)

(barrier, reaction energy; kcal/mol)
CC1=C(F)C2(C#N)ON12 → CC1=N[C@]2(C#N)O[C@]12F: 1.7 ± 0.6, -27.2 ± 0.6
CC1=C(O)C(C)SN1 → CC(=N)[C@]1(O)S[C@@H]1C: 40.5 ± 2.1, -3.0 ± 0.6
O=NC1(Cl)C=C1 → Clc1ccon1: 32.3 ± 2.1, -70.6 ± 0.4
C=CC(F)C(=C)F → C=C(F)/C=C/CF: 62.5 ± 0.5, -4.5 ± 0.5
C=C=C(CC=N)CCN → C=C(C=N)C(=C)CCN: 67.8 ± 0.6, -15.0 ± 0.6
O=C=C1C(F)=CC1S → O=C(S)C1=CC=C1F: 44.1 ± 0.6, +19.9 ± 0.6
C/C(O)=C\CP → C=CC(C)(O)P: 49.8 ± 0.4, +6.5 ± 0.4
O=C(N=S)OC1CO1 → O=C=NSOC1CO1: 40.3 ± 2.1, -11.1 ± 2.1
CC#CC1=NC1Cl → CC#CC1(Cl)C=N1: 41.9 ± 0.5, +5.8 ± 0.5
C=C=C(N=O)NO → C=C(O)C(=N)N=O: 47.4 ± 0.5, -58.3 ± 0.5
O=C=NC1OCCO1 → O=C1N=COCCO1: 37.3 ± 0.6, +1.9 ± 0.6
CN(S)/N=C\C#CNO → CN(S)/N=C\C(O)=C=N: 49.3 ± 2.2, -48.0 ± 0.6
C=C1N=[NH+]C(C)=C([S-])O1 → CC1=C([S-])CC(=O)N=[NH+]1: 52.7 ± 0.8, -18.6 ± 0.7
CC(C)=NC(=O)C(F)(Cl)Cl → CC(C)(N=C=O)C(F)(Cl)Cl: 72.5 ± 0.7, -14.8 ± 0.7
C/C(N)=C(/C)NC(C)C → CC(=N)C(C)(N)C(C)C: 84.2 ± 2.1, -8.8 ± 0.6
CON([BH2-]C(=S)OCO)C#[NH+] → BN(OC)C(=N)C(=S)OCO: 46.0 ± 0.8, -24.1 ± 0.8
C=C(F)C#CC(=O)F → C=C=C=C(F)C(=O)F: 75.3 ± 0.6, +7.3 ± 0.6